Calculated reaction path (electronic energies, gas phase; ±0.8 kcal/mol)

CC(=O)[O-].CCOS(C)(=O)=O → C=S(=O)([O-])OCC.CC(=O)O (hydrogen transfer between molecules)

Reactant (Å):
C 0.992 -3.376 -2.479
C 1.310 -2.320 -1.450
O 0.140 -1.500 -1.307
S 0.309 -0.312 -0.231
C -1.272 0.385 -0.371
O 1.317 0.572 -0.726
O 0.504 -0.919 1.047
H 0.746 -2.919 -3.435
H 1.856 -4.026 -2.617
H 0.148 -3.983 -2.157
H 2.144 -1.693 -1.765
H 1.548 -2.763 -0.483
H -1.360 1.250 0.326
H -1.399 0.712 -1.399
H -1.994 -0.383 -0.109
C -0.085 2.821 2.547
C -1.509 3.284 2.189
O -1.998 4.214 2.857
O -2.047 2.659 1.229
H -0.085 1.753 2.772
H 0.571 2.962 1.686
H 0.306 3.374 3.397

Transition state (Å), 6.8 kcal/mol above it:
C 1.092 -3.309 -2.325
C 1.325 -2.217 -1.309
O 0.126 -1.444 -1.239
S 0.187 -0.197 -0.184
C -1.353 0.481 -0.305
O 1.207 0.683 -0.686
O 0.412 -0.795 1.104
H 0.865 -2.880 -3.299
H 1.983 -3.933 -2.418
H 0.257 -3.938 -2.021
H 2.152 -1.567 -1.605
H 1.543 -2.629 -0.322
H -1.607 1.625 0.510
H -1.497 0.801 -1.336
H -2.075 -0.280 -0.017
C -0.038 2.526 2.266
C -1.418 3.111 2.018
O -1.827 4.046 2.696
O -2.099 2.568 1.055
H -0.092 1.445 2.390
H 0.599 2.709 1.401
H 0.398 2.986 3.148

Product (Å), at 5.1 kcal/mol:
C 1.280 -3.272 -2.278
C 1.372 -2.139 -1.281
O 0.119 -1.460 -1.290
S 0.019 -0.216 -0.210
C -1.497 0.434 -0.391
O 1.057 0.697 -0.626
O 0.190 -0.849 1.076
H 1.069 -2.885 -3.274
H 2.220 -3.823 -2.310
H 0.483 -3.958 -1.999
H 2.163 -1.436 -1.550
H 1.570 -2.514 -0.275
H -1.813 1.833 0.669
H -1.611 0.835 -1.396
H -2.250 -0.302 -0.124
C -0.015 2.394 2.181
C -1.334 3.115 2.075
O -1.617 4.075 2.765
O -2.184 2.642 1.178
H -0.174 1.342 2.410
H 0.505 2.414 1.223
H 0.589 2.864 2.950

Bond lengths, start to saddle to product (Å; atoms in order): C5–H13 1.11, 1.43, 1.78; H13–O19 1.81, 1.19, 1.02